Computed reactions and their energies (gas phase, no zero-point energy; reactants and products apart; machine-learned potential)

**CC(O)C=C=N**

| product | reaction energy (kcal/mol) |
|---|---|
| C/C=C/C#N.O | -14.1 ± 0.4 |
| C/C=C\C#N.O | -14.6 ± 0.4 |
| C#CN.CC=O | 28.1 ± 0.4 |
| C=C=N.CC=O | 14.0 ± 0.4 |
| C#CN.C=CO | 37.4 ± 0.4 |
| CC(O)CC#N | -27.3 ± 0.4 |
| C=CC=C=N.O | 11.9 ± 0.4 |
| CC1C=C(N)O1 | 2.8 ± 0.4 |
| C.N=C=CC=O | 6.7 ± 0.4 |

**C=P.CN(C)/C=C/Cc1ccccc1**

| product | reaction energy (kcal/mol) |
|---|---|
| CPC(/C=C/c1ccccc1)N(C)C | -26.5 ± 1.0 |